Calculated reaction path (gas phase, electronic energies; from a machine-learned potential, ±0.02 eV)

Cl[C@@H]1[C@@H]2CCC[C@H]12 → ClC1C=CCCC1

Start (Å)
Cl -0.24 2.52 -0.41
C 0.77 1.20 -0.97
C 1.21 0.11 -0.05
C 0.48 -0.04 1.27
C -0.83 -0.78 0.94
C -1.13 -0.50 -0.54
C 0.22 -0.17 -1.17
H 1.49 1.56 -1.70
H 2.24 -0.20 -0.12
H 0.28 0.93 1.71
H 1.09 -0.60 1.98
H -1.65 -0.49 1.59
H -0.67 -1.86 1.07
H -1.58 -1.35 -1.03
H -1.81 0.34 -0.65
H 0.51 -0.69 -2.07

Saddle point (Å), 1.84 eV above the start
Cl 0.16 2.78 -0.82
C 0.97 0.67 -1.02
C 1.39 0.33 0.28
C 0.41 -0.01 1.34
C -0.66 -0.98 0.84
C -1.21 -0.47 -0.49
C -0.13 -0.10 -1.43
H 1.72 0.93 -1.75
H 2.44 0.40 0.52
H -0.07 0.93 1.62
H 0.92 -0.41 2.22
H -1.46 -1.08 1.57
H -0.22 -1.97 0.69
H -1.89 -1.19 -0.94
H -1.78 0.46 -0.30
H -0.22 -0.34 -2.48

Product (Å), -0.65 eV from the start
Cl -0.71 1.53 -2.55
C 1.16 0.55 -0.87
C 1.47 0.37 0.41
C 0.53 -0.21 1.42
C -0.68 -0.86 0.76
C -1.23 0.04 -0.33
C -0.19 0.22 -1.42
H 1.88 0.95 -1.57
H 2.47 0.64 0.75
H 0.20 0.58 2.10
H 1.06 -0.94 2.04
H -1.45 -1.08 1.50
H -0.38 -1.82 0.32
H -2.15 -0.36 -0.76
H -1.47 1.02 0.09
H -0.14 -0.67 -2.05

Bond lengths, start to saddle to product (Å; atoms in order): Cl1–C2 1.76, 2.27, 2.70; C3–C7 1.52, 2.33, 2.48; Cl1–C7 2.84, 2.96, 1.80


CNC(C)(Br)COC → Br.C=C(COC)NC (loss of hydrogen bromide)

Start (Å)
C -1.91 1.08 1.39
N -0.75 0.26 1.07
C -0.50 -0.07 -0.25
C -1.65 -0.74 -0.97
Br -0.13 1.66 -1.41
C 0.78 -0.88 -0.35
O 1.79 -0.34 0.46
C 2.93 0.12 -0.26
H -2.82 0.55 1.13
H -1.91 1.26 2.46
H -1.89 2.04 0.87
H 0.10 0.57 1.52
H -2.51 -0.08 -1.04
H -1.35 -1.02 -1.97
H -1.94 -1.63 -0.41
H 0.55 -1.88 0.02
H 1.09 -0.94 -1.39
H 3.63 0.49 0.48
H 2.66 0.93 -0.94
H 3.39 -0.70 -0.81

Saddle point (Å), 0.85 eV above the start
C -1.80 0.79 1.72
N -0.60 0.26 1.11
C -0.58 -0.24 -0.12
C -1.68 -0.30 -0.95
Br -1.44 2.68 -1.80
C 0.77 -0.62 -0.65
O 1.77 -0.26 0.27
C 3.05 -0.67 -0.15
H -2.55 0.00 1.81
H -1.55 1.15 2.71
H -2.20 1.61 1.13
H 0.30 0.41 1.54
H -1.55 1.09 -1.40
H -1.58 -0.86 -1.87
H -2.68 -0.24 -0.53
H 0.79 -1.70 -0.84
H 0.92 -0.10 -1.61
H 3.76 -0.31 0.58
H 3.29 -0.25 -1.13
H 3.11 -1.76 -0.21

Product (Å), 0.72 eV from the start
C -1.87 0.40 1.85
N -0.68 -0.16 1.24
C -0.66 -0.39 -0.11
C -1.73 -0.34 -0.93
Br -0.66 3.10 -1.37
C 0.69 -0.79 -0.63
O 1.67 0.03 -0.03
C 2.97 -0.29 -0.48
H -2.69 -0.31 1.77
H -1.67 0.58 2.90
H -2.18 1.33 1.37
H 0.20 0.16 1.60
H -1.04 1.73 -1.17
H -1.62 -0.60 -1.97
H -2.72 -0.13 -0.56
H 0.89 -1.84 -0.38
H 0.72 -0.68 -1.72
H 3.66 0.36 0.04
H 3.06 -0.13 -1.55
H 3.21 -1.33 -0.25

Changing bonds at start, saddle and product (Å; atoms numbered as listed): C3–Br5 2.12, 3.48, 3.71; C4–H13 1.09, 1.47, 2.19; Br5–H13 2.97, 1.64, 1.44


C=[N+](CN)CS → CN(C=[NH2+])CS ([1,3] hydrogen shift)

Start (Å)
C -0.73 -1.11 -1.06
N -0.22 -0.23 -0.29
C 0.70 0.85 -0.76
S 1.20 0.78 -2.47
H -0.49 -1.10 -2.11
H -1.38 -1.86 -0.63
H 1.59 0.74 -0.14
H 0.22 1.79 -0.51
H 0.12 1.40 -2.96
C -0.52 -0.21 1.19
N 0.69 -0.25 1.92
H -1.06 0.72 1.35
H -1.19 -1.05 1.35
H 0.76 0.46 2.63
H 0.92 -1.15 2.29

Saddle point (Å), 2.70 eV above the start
C -0.70 -1.07 -0.77
N 0.10 -0.12 -0.19
C 1.18 0.68 -0.78
S 1.21 0.53 -2.56
H -1.01 -0.95 -1.80
H -0.66 -2.08 -0.37
H 2.14 0.32 -0.43
H 1.05 1.72 -0.46
H 0.17 1.34 -2.81
C -0.59 0.04 1.01
N 0.08 -0.07 2.18
H -1.36 0.81 0.98
H -1.49 -0.83 0.52
H -0.36 0.22 3.04
H 0.83 -0.73 2.26

Product (Å), -0.91 eV from the start
C -0.91 -1.51 -0.54
N -0.13 -0.42 0.05
C 1.24 -0.26 -0.45
S 1.33 0.59 -2.04
H -0.91 -1.39 -1.62
H -0.46 -2.46 -0.26
H 1.64 -1.26 -0.62
H 1.86 0.21 0.31
H 1.09 1.82 -1.56
C -0.67 0.42 0.88
N -0.09 1.48 1.40
H -1.70 0.24 1.17
H -1.93 -1.46 -0.17
H -0.59 2.04 2.06
H 0.86 1.75 1.20

Changing bonds at start, saddle and product (Å; atoms numbered as listed): C10–H13 1.09, 1.35, 2.50; C1–H13 2.46, 1.54, 1.08